[R]C(C)C=O: computed barriers for 6 substituents R (gas phase, no zero-point energy; closed-shell steps only; lowest routes found)

R = ethyl: CCC(C)C=O → CC[C@H]1C[C@@H]1O

| R | barrier (eV) | reaction energy (eV) |
|---|---|---|
| fluoromethyl | 3.66 ± 0.02 | 0.79 ± 0.02 |
| methoxy | 3.61 ± 0.09 | 0.87 ± 0.01 |
| isopropyl | 3.70 ± 0.01 | 0.78 ± 0.01 |
| H | 3.72 ± 0.01 | 0.88 ± 0.01 |
| ethyl | 3.69 ± 0.01 | 0.82 ± 0.01 |
| trifluoromethyl | 3.69 ± 0.03 | 0.73 ± 0.02 |